Calculated reactions (gas phase, electronic energies; machine-learned potential, ±0.6 kcal/mol)

From C=C[C@H](OC)[C@@H](C)NCl
1. C/C=C\C(C)NCl.C=O; activation energy 51 kcal/mol
2. C/C=C/C(C)NCl.C=O; activation energy 51 kcal/mol
3. C=CC(OC)C(C)=N.Cl; activation energy 55 kcal/mol
4. C=C/C=C(/C)NCl.CO; activation energy 75 kcal/mol